Calculated reaction path (gas phase, no zero-point energy; ±3 kJ/mol)

C/C=C1/CON=C(Cl)N1 → C/C=C1/C[OH+]N=C(Cl)[N-]1 (hydrogen shift)

16
reactant, positions in Å
C 1.0 -1.5 -1.6
C 1.2 -0.4 -0.6
C 0.3 0.1 0.2
C 0.5 1.1 1.2
O -0.4 2.2 1.1
N -1.7 1.8 1.3
C -2.0 0.7 0.8
Cl -3.6 0.0 0.8
N -1.1 -0.1 0.1
H 1.6 -1.2 -2.5
H 1.3 -2.5 -1.3
H -0.1 -1.5 -1.9
H 2.3 -0.2 -0.4
H 0.4 0.7 2.2
H 1.5 1.6 1.1
H -1.4 -1.0 -0.3

16
transition state, 233 kJ/mol above the reactant
C 0.8 -2.1 -1.0
C 1.2 -0.8 -0.3
C 0.3 0.1 -0.0
C 0.6 1.4 0.7
O -0.6 2.3 0.4
N -1.7 1.7 1.1
C -1.9 0.6 0.5
Cl -3.3 -0.3 1.0
N -1.1 0.1 -0.4
H 1.4 -2.2 -1.9
H 1.1 -3.0 -0.4
H -0.2 -2.2 -1.2
H 2.2 -0.7 0.0
H 0.6 1.3 1.8
H 1.5 1.9 0.4
H -0.8 1.6 -0.5

16
product, 173 kJ/mol relative to the reactant
C 0.9 -2.0 -1.2
C 1.2 -0.8 -0.5
C 0.2 -0.1 0.2
C 0.5 1.2 0.9
O -0.5 2.2 0.5
N -1.9 1.8 0.8
C -2.0 0.5 0.6
Cl -3.6 -0.0 0.9
N -1.1 -0.4 0.2
H 1.1 -2.0 -2.2
H 1.6 -2.8 -0.8
H -0.1 -2.3 -1.0
H 2.2 -0.4 -0.5
H 0.4 1.1 2.0
H 1.5 1.6 0.7
H -0.5 2.3 -0.5

Changing bonds at start, saddle and product (Å; atoms numbered as listed): N9–H16 1.00, 1.53, 2.89; O5–H16 3.66, 1.13, 0.97


C/C(O)=[O+]/CCF → C=CF.CC(O)=[OH+]

15
reactant, positions in Å
C -1.4 -0.9 -1.6
C -0.2 -0.2 -0.9
O 1.0 -0.5 -1.2
O -0.5 0.6 0.0
C 0.6 1.2 0.9
C 0.7 0.3 2.1
F 0.9 -1.0 1.7
H -1.3 -0.6 -2.7
H -2.3 -0.5 -1.2
H -1.3 -1.9 -1.5
H 1.1 -1.1 -1.9
H 0.2 2.2 1.1
H 1.5 1.2 0.3
H -0.3 0.3 2.6
H 1.4 0.7 2.7

15
transition state, 189 kJ/mol above the reactant
C -1.9 -0.6 -1.7
C -0.6 -0.2 -1.1
O 0.5 -0.2 -1.7
O -0.6 0.3 0.1
C 1.4 0.9 1.2
C 1.3 0.3 2.5
F 1.8 -0.9 2.7
H -1.9 -0.3 -2.8
H -2.7 -0.2 -1.2
H -1.9 -1.7 -1.7
H 0.4 -0.6 -2.6
H 1.0 1.9 1.1
H 1.9 0.4 0.4
H 0.2 0.1 1.9
H 1.1 0.8 3.4

15
product, 48 kJ/mol relative to the reactant
C -2.0 -1.1 -1.2
C -0.8 -0.5 -0.7
O 0.4 -0.8 -1.1
O -0.9 0.4 0.2
C 1.8 1.6 0.9
C 1.5 0.7 1.9
F 1.7 -0.6 1.8
H -2.1 -0.9 -2.3
H -2.9 -0.8 -0.7
H -1.9 -2.2 -1.2
H 0.4 -1.5 -1.8
H 1.6 2.6 1.1
H 2.2 1.2 0.0
H -0.0 0.8 0.5
H 1.2 1.0 2.9

Changing bonds at start, saddle and product (Å; atoms numbered as listed): O4–C5 1.48, 2.36, 3.03; C6–H14 1.09, 1.19, 2.15; O4–H14 2.64, 2.02, 1.00


CCC(=C=N)NC(C)C=O → CC/C(C=N)=[NH+]/C(C)=C\[O-] ([1,4] hydrogen shift)

22
reactant, positions in Å
C -0.6 1.7 -2.1
C -1.1 0.3 -1.9
C -0.8 -0.3 -0.6
C -1.8 -0.5 0.3
N -2.6 -0.4 1.2
N 0.5 -0.5 -0.3
C 0.8 -0.6 1.1
C 2.3 -1.1 1.3
C 0.7 0.7 1.9
O 0.5 1.8 1.3
H -0.8 2.1 -3.1
H 0.4 1.8 -1.9
H -1.2 2.4 -1.4
H -2.2 0.2 -2.1
H -0.6 -0.4 -2.7
H -3.2 -1.3 1.3
H 0.9 -1.3 -0.8
H 0.2 -1.3 1.7
H 2.4 -2.1 0.9
H 3.0 -0.4 0.8
H 2.5 -1.2 2.4
H 0.8 0.6 3.0

22
transition state, 121 kJ/mol above the reactant
C -1.0 1.7 -2.2
C -1.0 0.2 -2.0
C -0.5 -0.1 -0.6
C -1.4 -0.4 0.5
N -2.5 0.1 0.9
N 0.8 -0.3 -0.3
C 1.0 -0.6 1.1
C 2.0 -1.6 1.4
C 0.9 0.6 2.0
O 0.4 1.7 1.7
H -1.3 2.0 -3.2
H 0.0 2.2 -2.0
H -1.6 2.2 -1.5
H -1.9 -0.2 -2.1
H -0.3 -0.3 -2.7
H -2.9 -0.6 1.5
H 1.4 -0.6 -1.0
H -0.4 -1.0 1.2
H 1.7 -2.6 1.0
H 3.0 -1.3 0.9
H 2.2 -1.7 2.5
H 1.3 0.4 3.0

22
product, -16 kJ/mol relative to the reactant
C -0.8 1.8 -1.9
C -0.9 0.3 -1.8
C -0.6 -0.2 -0.4
C -1.7 -0.3 0.5
N -2.8 0.2 0.2
N 0.6 -0.6 -0.1
C 1.2 -0.7 1.1
C 2.4 -1.6 1.1
C 0.9 0.2 2.1
O -0.0 1.0 2.1
H -1.0 2.2 -2.9
H 0.2 2.2 -1.6
H -1.5 2.3 -1.3
H -1.9 -0.0 -2.1
H -0.1 -0.1 -2.5
H -3.5 0.0 1.0
H 1.2 -0.7 -0.9
H -1.5 -0.8 1.4
H 2.2 -2.6 1.0
H 3.1 -1.3 0.3
H 3.0 -1.4 2.1
H 1.6 0.1 3.0

Bond lengths, start to saddle to product (Å; atoms in order): C7–H18 1.10, 1.42, 2.68; C4–H18 2.56, 1.42, 1.09